Computed reactions and their energies (gas phase, no zero-point energy; products apart)

C=CO[SiH3]
1. O=CC[SiH3]; reaction energy 0.49 ± 0.01 eV
2. C/C=[O+]/[SiH2-]; reaction energy 2.02 ± 0.01 eV
3. C=C=O.[SiH4]; reaction energy 1.78 ± 0.01 eV
4. C#C.O[SiH3]; reaction energy 1.33 ± 0.01 eV

---

C/C=N/C(F)/C=N\C
1. C=N[C@H]1[C@@H](F)N1CC; reaction energy 0.72 ± 0.02 eV
2. C=N/C=C/N=C/C.F; reaction energy 0.35 ± 0.02 eV
3. C=N[C@H]1[C@@H](C)N[C@@H]1F; reaction energy 0.19 ± 0.02 eV
4. C=CN1[C@H](F)[C@H]1NC; reaction energy 0.98 ± 0.02 eV
5. C=CNC(F)/C=N\C; reaction energy 0.16 ± 0.02 eV

---

CC#CCC(=S)C(=O)CC
1. C=C=C1CC1(S)C(=O)CC; reaction energy 0.81 ± 0.03 eV
2. CC#C/C=C1/SC1(O)CC; reaction energy 0.51 ± 0.03 eV
3. CC#CCC(=[SH+])/C([O-])=C/C; reaction energy 1.65 ± 0.09 eV
4. C=C.CC#CCC(S)=C=O; reaction energy 1.48 ± 0.03 eV
5. C=C=C(C)OC(=C=S)CC; reaction energy 1.34 ± 0.03 eV
6. CC#CCC(=S)/C(O)=C/C; reaction energy 0.05 ± 0.03 eV